[R]C=CC=O with hydrogen fluoride (addition): computed barriers for 12 substituents R (gas phase, electronic energies; relative to separate molecules; lowest routes found; machine-learned potential)

R = methylthio: CS/C=C/C=O.F → CS/C=C/C(O)F

R,barrier / kcal/mol,reaction energy / kcal/mol
4-aminophenyl,32.4 ± 0.8,-5.3 ± 0.9
hydroxy,32.9 ± 0.4,-4.9 ± 0.4
dimethylphosphino,33.8 ± 0.6,-6.2 ± 0.6
cyclopropyl,33.9 ± 0.6,-6.0 ± 0.6
methylthio,34.6 ± 0.5,-3.5 ± 0.5
fluoro,34.8 ± 0.4,-6.7 ± 0.4
H,35.1 ± 0.3,-7.4 ± 0.3
2-hydroxyethyl,35.1 ± 0.6,-7.0 ± 0.6
difluoromethyl,36.0 ± 0.6,-8.2 ± 0.6
cyano,36.2 ± 0.5,-8.8 ± 0.5
2-oxopropyl,36.6 ± 0.6,-6.6 ± 0.6
acetoxy,37.0 ± 0.6,-5.9 ± 0.6